CC(=O)OCC(=O)OC(C)=O with 7 partners: lowest computed barriers found (electronic energies, gas phase; reactants and products apart; closed-shell steps only; machine-learned potential, ±4 kJ/mol)

| partner | products | barrier (kJ/mol) | reaction energy (kJ/mol) |
|---|---|---|---|
| hydrogen cyanide | CC(=O)O/C=C(/OC=N)OC(C)=O | 201 | 61 |
| silane | CC(=O)OC(=O)COC(C)O[SiH3] | 173 | -96 |
| isoprene | CC(=O)OCC1(OC(C)=O)CC(C)=CCO1 | 124 | -82 |
| methanethiol | CSC(O)(COC(C)=O)OC(C)=O | 173 | -40 |
| methanol | CC(=O)OC(=O)CO.COC(C)=O | 169 | -12 |
| hydrogen bromide | CC(=O)OC(=O)Br.COC(C)=O | 289 | 34 |
| cyclopentadiene | CC(=O)OC(=O)COC(=O)CC1C=CCC1 | 218 | -76 |